Calculated reactions (gas phase, no zero-point energy; relative to separate molecules; ±0.03 eV)

C=C(Cl)C[Si-:1]=[NH2+].CC1(O)C[PH:2]1>>C=C(Cl)C[Si:1](N)=[PH:2]1CC1(C)O
formed Si1-P2
Ea = -0.10 eV, ΔE = -0.26 eV